[1,3] hydrogen shift, calculated (gas phase, electronic energies; closed-shell steps only)

barrier, reaction energy in kcal/mol
CC(CCl)C(N)=S | C/C(CCl)=C(/N)S | 57 ± 1 | 16 ± 1
N=C(O)C1(Cl)CO1 | NC(=O)C1(Cl)CO1 | 37 ± 1 | -12 ± 1
CC(C)(C)CC(=O)NCCC#N | CC(C)(C)/C=C(\O)NCCC#N | 73 ± 1 | 29 ± 1
O=C(CCCl)NCF | O/C(CCCl)=N/CF | 47 ± 1 | 15 ± 1
CC(=O)OCC(=O)NCCF | C=C(O)OCC(=O)NCCF | 75 ± 1 | 28 ± 1
C=C(C)N/C(N)=C(\C)N | C=C(C)[NH2+]/C([NH-])=C(\C)N | 59 ± 1 | 50 ± 1
CN(C=N)CCN=O | C/[N+](C=N)=C/CN[O-] | 45 ± 1 | 23 ± 2
C=CCCC(=O)NCCl | C=CC/C=C(\O)NCCl | 72 ± 1 | 22 ± 1
NCC1NC(=O)NC1=O | NCC1NC(O)=NC1=O | 56 ± 1 | 19 ± 1
CC1OCC(=S)S1 | CC1OC=C(S)S1 | 64 ± 1 | 10 ± 1
O=C1NC(=O)C(B(O)O)N1 | O=C1N=C(O)NC1B(O)O | 53 ± 1 | 16 ± 1
CNC(=O)Cc1ccco1 | CN/C(O)=C\c1ccco1 | 63 ± 1 | 20 ± 1
NC1NC(=O)NC1=O | [NH3+]C1N=C([O-])NC1=O | 50 ± 1 | 36 ± 1
C=CCCNC(C)=O | C=CCC/N=C(\C)O | 47 ± 1 | 14 ± 1
O=C1NC(=O)C(S)N1 | O=C1N=C(O)C(S)N1 | 57 ± 1 | 15 ± 1
CSCNC(=O)CCCO | CSCN/C(O)=C/CCO | 74 ± 1 | 25 ± 1
CNC(=O)CC(C)(C)C | C[NH2+]/C([O-])=C/C(C)(C)C | 74 ± 1 | 43 ± 1
O=C(CC(F)F)NCOC(F)(F)F | O/C(=C/C(F)F)NCOC(F)(F)F | 63 ± 1 | 22 ± 1
C=C(C)CC(=O)NC | C=C(C)C/C(O)=N\C | 47 ± 1 | 15 ± 1
CNC(=O)CCl | C/N=C(/O)CCl | 50 ± 1 | 16 ± 1
CC(C)(Cl)/C(N)=C/C(S)N=O | CC(C)(Cl)/C(N)=C/C(S)=N\O | 62 ± 1 | -19 ± 1
Nc1cc(=O)[nH]c(=O)[nH]1 | Nc1cc(O)nc(=O)[nH]1 | 43 ± 1 | 10 ± 1
C/C=C(\C)C(C)/N=N/S | C/C=C(\C)C(C)NN=S | 28 ± 1 | 0 ± 1
COCC(=O)NCBr | COC/C(O)=N\CBr | 51 ± 1 | 17 ± 1
O=C1NC(=O)C(CCl)N1 | O=c1[nH]c(O)c(CCl)[nH]1 | 78 ± 1 | 23 ± 1